Computed reactions, easiest found (gas phase, no zero-point energy; reactants and products apart; machine-learned potential, ±0.03 eV)

reaction, barrier, reaction energy (eV)
CN1OCNC1C#N>>C=NOCNC=C=N,2.23,1.14
CN1OCNC1C#N>>C=NC(C#N)NCO,2.55,-1.19
CN1OCNC1C#N>>C=NC(C#N)N(C)O,2.89,0.37
NC(=O)OC1=[PH]2OC12O>>NC(=O)OC(=P)C(=O)O,0.59,-0.63
NC(=O)OC1=[PH]2OC12O>>[NH2+]=C1O[P-]C(C(=O)O)O1,1.87,0.05
NC(=O)OC1=[PH]2OC12O>>N=C(O)OC1=[PH]2OC12O,2.43,0.87
N=C(O)C(N)=O.SC1=CCNC1>>NC(=O)C(N)=O.[S-]C1=CC[NH2+]C1,0.20,0.41